Isomers, calculated energies in kJ/mol (gas phase, no zero-point energy; best shapes found)

isomer,energy
C=NC(CCN)P(C)S,0
CN1NCCC1P(C)S,41 ± 3
C=NN(C)C(C)P(C)S,77 ± 3
CN1[NH2+]CC[C-]1P(C)S,327 ± 3

isomer,energy
N=CC(=S)SN,0
NC1NSC1=S,33 ± 2
N=[S+]/C([S-])=C/N,102 ± 9
S=C1NC1NS,136 ± 2
S[C@@]12N[C@@H]1NS2,159 ± 2

isomer,energy
CNC(=O)C(=O)F,0
C/N=C(/O)C(=O)F,69 ± 2
COC(=N)C(=O)F,73 ± 2
CN1C(=O)C1(O)F,200 ± 2

isomer,energy
C=C(F)/N=C(\Br)SC,0
C=C(Br)/N=C(\F)SC,0
C=C=NC(F)(Br)SC,67 ± 2

isomer,energy
CC1NCC(=O)S1,0
CC1NC=C(O)S1,92 ± 2
C/C=[NH+]\C=C(\O)[S-],103 ± 2
C/C=[NH+]/C=C(/O)[S-],111 ± 2
CC(S)NC=C=O,151 ± 2
CC1=[NH+][CH-]C(O)S1,188 ± 2
C[C@@H]1N[C][C@@H](O)S1,205 ± 2

isomer,energy
N#C[C@@H](Cl)[C@H](F)Cl,0
N#CC(F)(Cl)CCl,9 ± 2
N#CC(F)C(Cl)Cl,14 ± 2
FC1=NC1C(Cl)Cl,161 ± 2

isomer,energy
N#CC(=C=N)C(=O)C=O,0
[C-]#[N+]/C(C#N)=C(\O)C=O,27 ± 3
[C-]#[N+]C(C#N)C(=O)C=O,65 ± 3
N#CC1(C(=O)C=O)C=N1,100 ± 3

isomer,energy
C=C(O)C=O,0
O=C/C=C/O,10 ± 1
O=CC1CO1,98 ± 1
O/C=C1/CO1,176 ± 1
[O-]/C=C1/C[OH+]1,329 ± 1

isomer,energy
CCCN[SiH](C)F,0
C[SiH2]NCC(C)F,228 ± 2
C[SiH2][NH2+]C[C-](C)F,548 ± 2

isomer,energy
CC(=O)N/C=N/N,0
CC(=O)/N=C/NN,1 ± 2
C/C(O)=N\C=N\N,36 ± 2
C=C(O)N/C=N/N,74 ± 2
C=C([O-])/[NH+]=C\NN,150 ± 2
CC(=O)N/[C-]=N/[NH3+],199 ± 2